Computed reactions and their energies (gas phase, no zero-point energy; products apart; ±3 kJ/mol)

C#C[C@]1(C=O)N[C@H]1[C@@H](C)O
- C#CC(=C/[O-])/[NH+]=C\C(C)O: reaction energy -13 kJ/mol  (ring opening)
- C#C[C@]12N[C@H]1[C@@H](C)O[C@H]2O: reaction energy -32 kJ/mol
- CC(O)C1[NH+]2C=[C-]C12C=O: reaction energy 267 kJ/mol  (ring closure (ring of 4))
- C#C[C@]1(C=O)N[C@H]1C=C.O: reaction energy 60 kJ/mol  (loss of water)
- C#CC1(C=O)N/C1=C/C.O: reaction energy 95 kJ/mol  (loss of water)